Lowest calculated barriers found (gas phase, no zero-point energy; products apart; ±0.6 kcal/mol)

Reactant: CC1(C)[C@H](Cl)C[C@H](Br)[C@@]1(C)[SiH3]
Product: Br.CC1(C)[C@H](Cl)C=C[C@@]1(C)[SiH3]
Barrier: 43 kcal/mol
Reaction energy: 18 kcal/mol

Reactant: CC1(C)[C@H](Cl)C[C@H](Br)[C@@]1(C)[SiH3]
Product: CC1(C)C=C[C@H](Br)[C@@]1(C)[SiH3].Cl
Barrier: 54 kcal/mol
Reaction energy: 15 kcal/mol

Reactant: CC1(C)[C@H](Cl)C[C@H](Br)[C@@]1(C)[SiH3]
Product: C=C(C)[C@H](Cl)C[C@H](Br)[C@@H](C)[SiH3]
Barrier: 99 kcal/mol
Reaction energy: 15 kcal/mol

Reactant: C[C@]1(N)O[C@H]1O
Product: CC(=N)C(O)O
Barrier: 20 kcal/mol
Reaction energy: -14 kcal/mol

Reactant: C[C@]1(N)O[C@H]1O
Product: CC(=N)C=O.O
Barrier: 22 kcal/mol
Reaction energy: -3 kcal/mol

Reactant: C[C@]1(N)O[C@H]1O
Product: CC(N)C(=O)O
Barrier: 25 kcal/mol
Reaction energy: -33 kcal/mol

Reactant: C[C@]1(N)O[C@H]1O
Product: C=C(N)C(O)O
Barrier: 31 kcal/mol
Reaction energy: -10 kcal/mol

Reactant: C[C@]1(N)O[C@H]1O
Product: CC(N)(O)C=O
Barrier: 39 kcal/mol
Reaction energy: -16 kcal/mol

Reactant: C=C(Cl)C1=C(F)SC1F
Product: C=C(Cl)/C(=C\F)C(F)=S
Barrier: 20 kcal/mol
Reaction energy: -6 kcal/mol

Reactant: C=C(Cl)C1=C(F)SC1F
Product: C=C(Cl)/C(=C/F)C(F)=S
Barrier: 31 kcal/mol
Reaction energy: -4 kcal/mol

Reactant: C=C(Cl)C1=C(F)SC1F
Product: F[C@H]1S[C@@]2(F)CC(Cl)=C12
Barrier: 54 kcal/mol
Reaction energy: 21 kcal/mol

Reactant: C=C(Cl)C1=C(F)SC1F
Product: C/C(Cl)=C1/C(F)=[S+][C-]1F
Barrier: 77 kcal/mol
Reaction energy: 38 kcal/mol